Computed reactions, easiest found (gas phase, electronic energies; products apart; closed-shell steps only; ±0.6 kcal/mol)

Reactions of CSC1=NCC(N)C1

| product | barrier (kcal/mol) | reaction energy (kcal/mol) |
|---|---|---|
| CSC1=NCC=C1.N | 59.4 | +11.3 |
| CN1CC(N)CC1=S | 64.0 | -7.4 |
| C=NC(CC=N)SC | 78.5 | +25.4 |
| CS/C(C)=N/CC=N | 99.2 | +15.2 |
| C/N=C(\CC=N)SC | 100.3 | +17.2 |